Calculated relative energies of isomers, kcal/mol (gas phase, no zero-point energy; best shapes found; machine-learned potential)

C=NS[C@]1(C)NC(=O)[C@H]1C  0.0
C=NS/C(C)=C(\C)C(=N)O  7.1 ± 0.7
C=NS/C(C)=C(/C)C(=N)O  8.8 ± 0.7
C=NSC(C)(N)C(C)=C=O  17.8 ± 0.7
C=NSC1(C)NC(O)=C1C  30.2 ± 0.7

CC1=NSC(=O)C(C)(C)C1  0.0
C=C1CC(C)(C)C(=O)SN1  12.9 ± 0.7
C=C(C)NSC(=O)C(=C)C  25.3 ± 0.7
CC1=CC(C)(C)C(O)=S=N1  38.9 ± 0.7
C/C(=C/C(C)(C)C=O)N=S  47.4 ± 2.1